Addition, calculated barrier and reaction energy (gas phase, no zero-point energy; relative to separate molecules; closed-shell steps only; ±0.03 eV)

barrier, reaction energy in eV
- CC1CC=C1F.O=c1nno[nH]1 → C[C@@H]1C[C@H](Oc2nnon2)[C@H]1F: 1.14, -1.36
- CC(=O)CC1=CC1.Cl → CC(=O)C[C@@H]1C[C@H]1Cl: 1.64, -1.78
- N#CCC1=CC1.c1ccoc1 → N#CCC1(C2C=COC2)C=C1: 1.71, -0.31
- C=C(C)P(C)Cl.N#COC(N)F → C=C(C/N=C/OC(N)F)P(C)Cl: 1.88, -0.82
- C=C(P)C=O.C[C@@]12CC[C@@H]1O2 → C/C(P)=C\O[C@]12CC[C@@]1(C)O2: 2.65, -0.49
- CNC.N#CCC1=CC1 → CNCC(=N)CC1=CC1: 3.98, -0.37